Calculated start, saddle point and product (gas phase, electronic energies; from a machine-learned potential, ±0.6 kcal/mol)

CC[C@@H]1C(=O)[C@]1(F)CC → CC/C=C(/F)CC.[C-]#[O+] (retro-[2+1] cycloaddition)

Reactant (Å):
C 2.3 0.9 -0.8
C 1.5 1.1 0.5
C 0.0 1.3 0.2
C -1.1 1.0 1.1
O -1.6 1.2 2.2
C -1.0 0.2 -0.1
F -1.9 0.5 -1.1
C -0.6 -1.2 -0.1
C -1.9 -2.1 0.1
H 3.3 0.7 -0.7
H 2.2 1.9 -1.4
H 1.9 0.1 -1.4
H 1.6 0.2 1.1
H 1.9 1.9 1.1
H -0.2 2.2 -0.3
H -0.1 -1.5 -1.0
H 0.0 -1.4 0.7
H -2.6 -2.0 -0.8
H -1.6 -3.2 0.1
H -2.4 -1.8 1.0

Transition state (Å), 30 kcal/mol above it:
C 2.3 0.8 -1.2
C 1.6 1.0 0.2
C 0.1 1.3 0.1
C -1.6 0.9 1.2
O -1.9 1.2 2.3
C -0.9 0.4 0.0
F -1.8 0.5 -1.1
C -0.6 -1.1 0.2
C -1.8 -2.0 0.3
H 3.3 0.6 -1.1
H 2.2 1.7 -1.8
H 1.8 -0.0 -1.7
H 1.7 0.1 0.8
H 2.1 1.8 0.8
H -0.1 2.4 0.1
H -0.0 -1.4 -0.7
H 0.1 -1.2 1.0
H -2.5 -1.8 -0.6
H -1.5 -3.0 0.3
H -2.4 -1.8 1.2

Product (Å), at -26 kcal/mol:
C 2.7 1.3 -0.5
C 1.5 0.8 0.3
C 0.2 1.0 -0.3
C -3.6 1.1 1.2
O -2.7 1.6 1.6
C -0.6 0.0 -0.6
F -1.8 0.3 -1.2
C -0.5 -1.5 -0.5
C -1.6 -2.0 0.5
H 3.6 1.2 -0.0
H 2.5 2.4 -0.8
H 2.7 0.7 -1.5
H 1.7 -0.2 0.6
H 1.5 1.4 1.3
H -0.1 2.0 -0.6
H -0.7 -1.9 -1.4
H 0.5 -1.7 -0.1
H -2.6 -1.8 0.2
H -1.5 -3.1 0.6
H -1.4 -1.6 1.5

Changing bonds at start, saddle and product (Å; atoms numbered as listed): C3–C4 1.48, 2.15, 4.14; C4–C6 1.48, 1.48, 3.72